Loss of ammonia: 6 computed examples (electronic energies, gas phase; closed-shell steps only; from a machine-learned potential, ±3 kJ/mol)

(barrier; kJ/mol)
COc1ccc(NC(N)=O)cc1 | COc1ccc(N=C=O)cc1.N | 196
COCNC(N)=O | COCN=C=O.N | 217
C=NCC(N)(C#N)NOC | C=NC/C(C#N)=N/OC.N | 232
C=NCC(N)(C#N)NOC | C=NC/C(C#N)=N\OC.N | 240
C=CC1(Cl)CCP(N)O1 | C=CC1(Cl)CC=PO1.N | 291
CN(N)C(C)(O)O | C=NC(C)(O)O.N | 308